Lowest calculated barriers found (gas phase, electronic energies; products apart; machine-learned potential, ±2 kJ/mol)

C=CCOC/C=C\[SiH3]

| product | reaction energy (kJ/mol) | barrier (kJ/mol) | kind |
|---|---|---|---|
| C=CC.O=C/C=C\[SiH3] | 0 | 192 | loss of propene |
| C=CC=O.C=CC[SiH3] | 1 | 204 |  |